Calculated start, saddle point and product (gas phase, electronic energies; ±0.5 kcal/mol)

CPC(N)C1NN1 → CPC(N)/C=[NH+]/[NH-] (ring opening)

Reactant (Å):
C -1.429 -0.973 -1.718
P -0.879 0.772 -1.457
C 0.653 0.582 -0.403
N 0.855 1.890 0.198
C 0.581 -0.561 0.586
N -0.130 -0.281 1.807
N 1.349 -0.565 1.807
H -0.705 -1.486 -2.349
H -2.372 -0.945 -2.262
H -1.574 -1.544 -0.804
H -1.729 1.063 -0.365
H 1.479 0.389 -1.092
H 1.819 2.058 0.445
H 0.278 1.985 1.026
H 0.480 -1.547 0.149
H -0.545 -1.136 2.162
H 1.754 0.361 1.923

Transition state (Å), 43.1 kcal/mol above it:
C -1.502 -0.975 -1.693
P -1.024 0.778 -1.367
C 0.654 0.567 -0.557
N 1.019 1.900 -0.065
C 0.639 -0.510 0.467
N -0.058 -0.310 1.650
N 0.964 -0.606 2.526
H -0.883 -1.361 -2.503
H -2.536 -0.990 -2.036
H -1.403 -1.632 -0.832
H -1.731 0.940 -0.149
H 1.345 0.301 -1.358
H 1.991 1.912 0.218
H 0.467 2.108 0.759
H 1.242 -1.407 0.388
H -0.916 -0.814 1.825
H 1.616 0.163 2.382

Product (Å), at 9.5 kcal/mol:
C -1.505 -1.097 -1.335
P -1.172 0.712 -1.242
C 0.600 0.751 -0.650
N 0.880 2.168 -0.362
C 1.003 -0.218 0.417
N 0.196 -0.516 1.419
N 0.332 -1.229 2.510
H -0.931 -1.499 -2.171
H -2.560 -1.239 -1.565
H -1.254 -1.660 -0.439
H -1.776 0.966 0.018
H 1.176 0.503 -1.545
H 1.876 2.308 -0.249
H 0.453 2.427 0.521
H 2.004 -0.627 0.466
H -0.741 -0.131 1.340
H 1.301 -1.553 2.518

Bond lengths, start to saddle to product (Å; atoms in order): C5–N7 1.44, 2.09, 2.42